Calculated reaction energies (gas phase, no zero-point energy; products apart; ±3 kJ/mol)

Start: CCC[C@@]1(Cl)SC[C@H](Cl)C1=O
* CC/C=C1/SCC(Cl)C1=O.Cl, reaction energy 61 kJ/mol  (loss of hydrogen chloride)
* CCCC1(Cl)SC=CC1=O.Cl, reaction energy 42 kJ/mol  (loss of hydrogen chloride)
* CC/C=C(\Cl)C(=O)C(Cl)CS, reaction energy 67 kJ/mol
* CCCC1(Cl)SCC(Cl)=C1O, reaction energy 21 kJ/mol  ([1,3] hydrogen shift)
* O[C@@]12CCC[C@@]1(Cl)SC[C@@H]2Cl, reaction energy 17 kJ/mol